Calculated relative energies of isomers, kJ/mol (gas phase, no zero-point energy; best shapes found; from a machine-learned potential, ±2 kJ/mol)

CC(C)=CC(=O)F < C=C(C)CC(=O)F < CC1=CC(F)OC1 < C=C(C)C(F)C=O < C=C(C)[C@H]1O[C@@H]1F
0, 16, 63, 106, 165

O=C1CC=CSC1 < OC1=CC=CSC1 < CC(=O)/C=C\C=S < C=C1CC(C=S)O1 < O=C1CC[C]SC1
0, 25, 63, 164, 182

NCc1ccc(CN)[nH]1 < NCC1=NC(CN)C=C1 < NCC1=CCC(CN)=N1 < N=C(/C=C\C=C/N)CN < NCC1=CCC2(CN2)N1 < N=C(CN)CC#CCN
0, 58, 63, 105, 144, 194

C=C1C(C)CCN1C < C=CN(C)C(=C)CC < C=C1[C@H](C)[C@H](C)N1C < C=CC(=C)N(C)CC < CCN(C)C1=CCC1 < C=C[C-](C)[N+](=C)CC
0, 71, 75, 87, 109, 173